Lowest calculated barriers found (gas phase, electronic energies; products apart; machine-learned potential, ±0.5 kcal/mol)

From CC(C)=C=C(N)O

| product | barrier (kcal/mol) | reaction energy (kcal/mol) |
|---|---|---|
| CC(C)=CC(N)=O | 29.3 | -40.4 |
| CC(C)=C=C=O.N | 40.2 | 9.1 |
| CC(C)=CC(=N)O | 46.2 | -28.5 |
| C.CC#CC(N)=O | 60.4 | -4.6 |
| CC(C)=C=C=N.O | 63.7 | 17.7 |
| CC(C)(O)C#CN | 65.6 | 5.9 |
| C=C(C)/C=C(\N)O | 67.6 | -17.3 |